Easiest reactions found, calculated (gas phase, no zero-point energy; relative to separate molecules; products apart, ions in contact; closed-shell steps only)

COC(=O)OCC(=O)O.c1c[nH]cn1
- COC(=O)OCC(=O)OC1CN=CN1: barrier 1.46 ± 0.04 eV, energy change +0.10 ± 0.04 eV  (addition)
- O=C(O)COC(=O)OCC1N=CCN1: barrier 3.17 ± 0.04 eV, energy change +0.20 ± 0.04 eV  (addition)

COC(=O)OC.c1c[nH]cn1
- COC(O)(OC)n1ccnc1: barrier 2.11 ± 0.03 eV, energy change +0.34 ± 0.03 eV  (addition)
- COC(O)(OC)C1C=NC=N1: barrier 2.12 ± 0.03 eV, energy change +1.01 ± 0.03 eV  (addition)
- CC1C=[NH+]C=N1.COC(=O)[O-]: barrier 2.96 ± 0.03 eV, energy change +1.18 ± 0.03 eV  (substitution at carbon)
- COC(=O)OCC1C=NCN1: barrier 3.03 ± 0.03 eV, energy change +0.17 ± 0.03 eV  (addition)
- CO.COC(=O)c1c[nH]cn1: barrier 3.34 ± 0.03 eV, energy change +0.16 ± 0.03 eV

COC(=O)OCC1CC1.c1c[nH]cn1
- COC(O)(OCC1CC1)n1ccnc1: barrier 2.09 ± 0.04 eV, energy change +0.33 ± 0.04 eV  (addition)
- COC(=O)OC[C@@H]1C[C@@H]1[C@H]1C=NCN1: barrier 3.20 ± 0.04 eV, energy change +0.21 ± 0.04 eV  (addition)

C=CC(=C)C.COC(=O)OCC(=O)O
- C=CC(C)(C)O/C(O)=C/OC(=O)OC: barrier 1.96 ± 0.02 eV, energy change +0.66 ± 0.02 eV  (addition)

C=CC(=C)C.COC(=O)OCS(C)(=O)=O
- C=CC(C)(C)OS(C)(=O)=COC(=O)OC: barrier 2.57 ± 0.05 eV, energy change +1.74 ± 0.05 eV  (addition)
- C=C(C)CCOS(C)(=O)=COC(=O)OC: barrier 2.94 ± 0.05 eV, energy change +1.65 ± 0.05 eV  (addition)

C=CC(=C)C.COC(=O)OCBr
- COC1(OCBr)CC(C)=CCO1: barrier 1.88 ± 0.04 eV, energy change -0.30 ± 0.04 eV  ([4+2] cycloaddition)
- C/C=C(/C)CCOC(=O)OCBr: barrier 2.36 ± 0.09 eV, energy change -1.00 ± 0.04 eV  (addition)
- C=C=C(C)COC(OC)OCBr: barrier 3.45 ± 0.04 eV, energy change +1.32 ± 0.04 eV  (addition)

COC(=O)OCCC(=O)O.CS
- COC(O)(OCCC(=O)O)SC: barrier 1.75 ± 0.04 eV, energy change +0.42 ± 0.04 eV  (addition)
- CO[C]OCCC(=O)O.CSO: barrier 4.11 ± 0.04 eV, energy change +3.05 ± 0.04 eV

COC(=O)OCBr.CS
- COC(O)(OCBr)SC: barrier 1.91 ± 0.03 eV, energy change +0.32 ± 0.03 eV  (addition)
- COC(=O)SC.OCBr: barrier 2.05 ± 0.03 eV, energy change -0.03 ± 0.03 eV
- CO.CSC(=O)OCBr: barrier 2.13 ± 0.03 eV, energy change +0.17 ± 0.03 eV
- COC(=O)CS.OCBr: barrier 3.66 ± 0.03 eV, energy change +0.12 ± 0.03 eV
- COSC.O=COCBr: barrier 4.30 ± 0.03 eV, energy change +1.17 ± 0.03 eV